Partners for C=C=O: lowest computed barriers found (gas phase, no zero-point energy; relative to the pair in contact; products in contact; closed-shell steps only; machine-learned potential, ±0.3 kcal/mol)

| partner | products | barrier (kcal/mol) | reaction energy (kcal/mol) |
|---|---|---|---|
| nitrite | C=C([O-])ON=O | 2.4 | -3.5 |
| acetaldehyde enolate | C#C[O-].C=CO | 2.4 | -1.2 |
| ammonium | CC#[O+].N | 5.8 | 4.1 |
| methaniminium | C=N.CC#[O+] | 6.9 | 5.4 |
| bromide | C#CO.[Br-] | 42.9 | 19.1 |
| chloride | [O-]/C=C\Cl | 55.5 | 22.6 |